Isomers, calculated energies in kcal/mol (electronic energies, gas phase; best shapes found; from a machine-learned potential)

NN1C=CSCC1=O < N[N+]1=CCSC=C1[O-] < N[NH+]1C=CSC=C1[O-] < [NH3+]N1[C-]=CSCC1=O
0.0, 34.8 ± 0.6, 41.7 ± 0.6, 64.3 ± 0.6

C=C(S)C(N)=S < NC1=C(S)CS1 < [NH2+]=C=C(S)C[S-]
0.0, 11.2 ± 0.4, 60.4 ± 0.4

C=C(OC)C(=C)C(C)Br < C=C(OC)/C(=C\C)CBr ≈ C=C(OC)/C(=C/C)CBr < COC1=C(CBr)C(C)C1
0.0, 0.1 ± 0.6, 0.1 ± 0.6, 5.0 ± 0.6

CC1NCC(=O)O1 < C/C=N/CC(=O)O < C=CNCC(=O)O < C/C=N/C=C(O)O < C=CN1CC1(O)O
0.0, 5.1 ± 0.5, 8.5 ± 0.5, 21.5 ± 0.5, 48.0 ± 0.5

CCC(=S)[C@@](C)(CC)[C@@H](N)S < C=C(CC)[C@](S)(CC)[C@@H](N)S < C=C(CC)[C@](S)(CC)[C@@H]([NH3+])[S-]
0.0, 4.7 ± 0.8, 22.2 ± 0.8

Cc1cc(C)c(F)o1 < CC#CC(C)C(=O)F < CC#C/C(C)=C(\O)F < CC#C/C(C)=C(/O)F < C=C=C1[C@H](C)[C@@]1(O)F ≈ C=C=C1[C@H](C)[C@]1(O)F < CC1=C=C(C)C(F)O1
0.0, 13.3 ± 0.6, 28.7 ± 0.6, 31.7 ± 0.6, 56.2 ± 0.6, 56.2 ± 0.6, 62.0 ± 0.6

CO[C@]1(F)O[C@@H](N)[C@H](S)O1 < NCO[C@]1(F)OC[C@@H](S)O1 < COC(F)(OC=S)OCN
0.0, 2.0 ± 0.7, 13.2 ± 0.7

CC1=C(O)CCC1 < C=C(C)C(=O)CC < C=CC(O)=C(C)C < C=C(C)C1(O)CC1 < C[C@]12CC[C@@]1(O)C2 < CC1(C)OC12CC2
0.0, 3.5 ± 0.3, 15.3 ± 0.3, 27.6 ± 0.3, 32.3 ± 0.3, 42.1 ± 0.3

CN(CS)C(=O)Cl < C/N=C(\Cl)OCS < CO/C(Cl)=N/CS
0.0, 21.3 ± 0.5, 21.5 ± 0.5

N=CC(=O)ON < N=CC(=O)[NH2+][O-] < N=C=C(O)ON
0.0, 34.9 ± 0.4, 42.3 ± 0.5